Lowest calculated barriers found (electronic energies, gas phase; relative to separate molecules; ±4 kJ/mol)

reaction, barrier, reaction energy (kJ/mol)
C=[O+][O-].FC(F)(F)c1ccccc1 -> FC(F)(F)C1=CC=C[C@H]2OOC[C@@H]12 | 28 | -137
C=[O+][O-].FC(F)(F)c1ccccc1 -> FC(F)(F)C1=C[C@H]2COO[C@H]2C=C1 | 31 | -134
C=[O+][O-].FC(F)(F)c1ccccc1 -> FC(F)(F)C1=CC=C[C@H]2COO[C@@H]12 | 34 | -131
C=[O+][O-].FC(F)(F)c1ccccc1 -> FC(F)(F)[C@]12C=CC=C[C@H]1OOC2 | 34 | -136
C=[O+][O-].FC(F)(F)c1ccccc1 -> FC(F)(F)[C@]12C=CC=C[C@H]1COO2 | 34 | -133
C#[N+][O-].CSc1ccccc1 -> CSC1=C[C@H]2ON=C[C@H]2C=C1 | 85 | -53
C#[N+][O-].CSc1ccccc1 -> CSC1=CC=C[C@H]2C=NO[C@@H]12 | 85 | -54
C#[N+][O-].CSc1ccccc1 -> CSC1=C[C@H]2C=NO[C@H]2C=C1 | 94 | -47
C#[N+][O-].CSc1ccccc1 -> CS[C@@]12C=C[C@@H](C=C1)C=[N+]2[O-] | 152 | 54